Computed activation energies (gas phase, electronic energies; from a machine-learned potential, ±0.6 kcal/mol)

COC(=C=S)C(C)=O

| product | barrier (kcal/mol) | kind |
|---|---|---|
| COC(=C=O)C(C)=S | 50.1 | [1,3] shift of a group |
| C=O.CC(=O)C#CS | 53.6 | loss of formaldehyde |
| C=C(O)C(=C=S)OC | 68.1 | [1,3] hydrogen shift |